Isomers, calculated energies in kJ/mol (gas phase, no zero-point energy; best shapes found; from a machine-learned potential, ±2 kJ/mol)

C=C1SC1C(C)=S  0
C=C=C(S)C(C)=S  21
C=C(S)C1SC1=C  24
C=C1S/C1=C(\C)S  38
C#CC(S)C(C)=S  60
C#CS/C=C(\C)S  70

---

C=C1OPC(C)N1C  0
C=CPO/C(C)=N/C  30
CC1=[N+](C)C(C)[P-]O1  70
C=CPOC(=C)NC  85
C=C1O[P-]C(C)[NH+]1C  191

---

C=CC[C@H]1CON[C@@H](C)C1  0
C=CCC(C)CO/N=C/C  26
C=CCC(=C)CC(C)NO  45

---

CC1=NC(O)C=C(S)O1  0
C=C1NC(O)C=C(S)O1  49
N=C1CC(S)(/C=C\O)O1  66
C=C(N)O/C(S)=C\C=O  88
C=C(O)NC(O)C=C=S  109

---

CP(C)CC(=N)[O-]  0
CP(C)/C=C(\N)[O-]  23
C=C([O-])NP(C)C  40
[CH2-]P(C)CC(N)=O  81
CP(C)/C=C(/[NH-])O  82

---

C=CC(O)(CC)C1=NC1  0
CC[C@]1(O)[C@@H](C)[C@@]12C=N2  72
CC[C@]1(O)[C@H](C)[C@]12C=N2  76
C=CC(O)(CC)C1=CN1  140
CC[C@]1(C2=CN2)O[C@H]1C  165